Lowest calculated barriers found (electronic energies, gas phase; reactants and products apart; closed-shell steps only)

**C#CCc1ccccc1.O=COO**
- C1=C(Cc2ccccc2)O1.O=CO: barrier 21.9 ± 0.5 kcal/mol, reaction energy -15.2 ± 0.5 kcal/mol
- C#CCC1=CC=C[C@@H]2O[C@H]12.O=CO: barrier 27.1 ± 0.6 kcal/mol, reaction energy -20.0 ± 0.5 kcal/mol
- C#CC[C@@]12C=CC=C[C@@H]1O2.O=CO: barrier 28.5 ± 0.6 kcal/mol, reaction energy -21.6 ± 0.6 kcal/mol
- O=COO/C=C/Cc1ccccc1: barrier 52.1 ± 0.5 kcal/mol, reaction energy -27.3 ± 0.5 kcal/mol
**C#COC.FB(F)F**
- COC#CB(F)F.F: barrier 39.6 ± 0.6 kcal/mol, reaction energy 19.1 ± 0.6 kcal/mol
- C#COB(F)F.CF: barrier 50.8 ± 0.6 kcal/mol, reaction energy 10.4 ± 0.6 kcal/mol
- CO[C]C(F)B(F)F: barrier 54.6 ± 0.6 kcal/mol, reaction energy 40.9 ± 0.6 kcal/mol
**C/C=C(\CC)CCC=O**
- CCC1=CC[C@@H](O)[C@H]1C: barrier 58.8 ± 0.4 kcal/mol, reaction energy -9.2 ± 0.4 kcal/mol
- CCC1=CCCOC1C: barrier 67.5 ± 0.4 kcal/mol, reaction energy -3.7 ± 0.4 kcal/mol
**C#CCc1ccccc1.NO**
- [CH-]=C(Cc1ccccc1)[NH2+]O: barrier 34.9 ± 0.8 kcal/mol, reaction energy 27.3 ± 0.8 kcal/mol
- C=C(Cc1ccccc1)ON: barrier 49.8 ± 0.8 kcal/mol, reaction energy -33.6 ± 0.8 kcal/mol
- NO/C=C/Cc1ccccc1: barrier 50.1 ± 0.8 kcal/mol, reaction energy -29.9 ± 0.8 kcal/mol
**COC(=C=CF)CCN**
- C=[O+][C-](/C=C/F)CCN: barrier 43.2 ± 0.6 kcal/mol, reaction energy 27.7 ± 2.1 kcal/mol
- C=C(/C=C/F)OC.C=N: barrier 44.4 ± 0.6 kcal/mol, reaction energy 5.2 ± 0.6 kcal/mol
- C=O.NCCC#CCF: barrier 53.7 ± 0.7 kcal/mol, reaction energy 12.9 ± 0.6 kcal/mol
- C#C/C(=C\CN)OC.F: barrier 59.7 ± 0.7 kcal/mol, reaction energy 11.2 ± 0.6 kcal/mol
- CO.NCC=C=C=CF: barrier 84.0 ± 0.6 kcal/mol, reaction energy 29.0 ± 0.6 kcal/mol
**C#CBr.O**
- O/C=C/Br: barrier 46.2 ± 0.3 kcal/mol, reaction energy -33.6 ± 0.3 kcal/mol
- C=C(O)Br: barrier 49.1 ± 0.3 kcal/mol, reaction energy -36.0 ± 0.3 kcal/mol
- Br.C#CO: barrier 53.7 ± 0.3 kcal/mol, reaction energy 5.9 ± 0.3 kcal/mol
- OC#CBr.[H][H]: barrier 92.0 ± 2.0 kcal/mol, reaction energy 30.4 ± 0.3 kcal/mol
- C#C.OBr: barrier 94.3 ± 2.0 kcal/mol, reaction energy 30.7 ± 0.3 kcal/mol
**C/C=C1\CC(Br)OP1C**
- Br.C/C=C1\C=COP1C: barrier 37.4 ± 0.6 kcal/mol, reaction energy 14.2 ± 0.6 kcal/mol
- C=P/C(=C/C)CC(O)Br: barrier 62.8 ± 0.6 kcal/mol, reaction energy 29.6 ± 0.7 kcal/mol
- CC/C(CC(=O)Br)=P/C: barrier 79.1 ± 0.7 kcal/mol, reaction energy 12.6 ± 0.6 kcal/mol
- C/C=C(\C=C\Br)P(C)O: barrier 81.8 ± 0.6 kcal/mol, reaction energy 9.3 ± 0.6 kcal/mol
- C/C=C(\CC(=O)Br)PC: barrier 84.8 ± 0.7 kcal/mol, reaction energy 12.2 ± 0.6 kcal/mol
- C=CC(=C)P(C)OCBr: barrier 89.2 ± 2.1 kcal/mol, reaction energy 21.7 ± 0.6 kcal/mol
**O=CCCC(=O)CCO**
- OCCC1(O)CC=CO1: barrier 42.7 ± 0.4 kcal/mol, reaction energy 8.0 ± 0.4 kcal/mol
- C=C(O)CCC=O.C=O: barrier 44.5 ± 0.4 kcal/mol, reaction energy 32.7 ± 0.4 kcal/mol
- OCCC1=CCC(O)O1: barrier 47.3 ± 0.4 kcal/mol, reaction energy 6.9 ± 0.4 kcal/mol
- OC/C=C1/CCC(O)O1: barrier 50.9 ± 0.4 kcal/mol, reaction energy 9.2 ± 0.4 kcal/mol
- OC/C=C1\CCC(O)O1: barrier 53.8 ± 0.4 kcal/mol, reaction energy 9.0 ± 0.4 kcal/mol
- O=C(C/C=C/O)CCO: barrier 73.3 ± 0.4 kcal/mol, reaction energy 12.2 ± 0.4 kcal/mol
- O=CC/C=C(\O)CCO: barrier 73.5 ± 0.4 kcal/mol, reaction energy 13.3 ± 0.4 kcal/mol
- O=CCC/C(O)=C/CO: barrier 73.9 ± 0.4 kcal/mol, reaction energy 12.9 ± 0.4 kcal/mol
- O=C(C/C=C\O)CCO: barrier 78.7 ± 0.4 kcal/mol, reaction energy 10.7 ± 0.4 kcal/mol
- C=CC(=O)CCO.C=O: barrier 85.3 ± 0.4 kcal/mol, reaction energy 33.6 ± 0.4 kcal/mol
- C=O.CC(=O)CCC=O: barrier 95.7 ± 0.4 kcal/mol, reaction energy 21.3 ± 0.4 kcal/mol